Easiest reactions found, calculated (electronic energies, gas phase; products apart; closed-shell steps only; ±2 kJ/mol)

# NC1=NCNNC1N

| product | reaction energy (kJ/mol) | barrier (kJ/mol) | kind |
|---|---|---|---|
| N=C1NCNNC1N | 23 | 218 | [1,3] hydrogen shift |
| N.NC1=NCNN=C1 | 24 | 251 | loss of ammonia |
| NC1=NCN[N-]C1[NH3+] | 244 | 252 | [1,3] hydrogen shift |
| C=N/C(N)=C(/N)NN | 79 | 262 |  |
| N=C/C(N)=N\CNN | 62 | 291 |  |
| N[C]N1CNNC1N | 131 | 297 | [1,2] shift of a group |
| C=N[C@@H](N)[C@H](N)N=N | 106 | 313 |  |
| C=NNC(N)C(=N)N | 19 | 339 |  |

# CC(C)(CN)N=C=O

| product | reaction energy (kJ/mol) | barrier (kJ/mol) | kind |
|---|---|---|---|
| CC1(C)CNC(O)=N1 | -8 | 200 |  |
| C=C(C)CN.N#CO | 193 | 231 |  |
| CC(C)=CN.N#CO | 173 | 242 |  |
| CC1(C)CNC(=O)N1 | -74 | 270 |  |
| C=N.CC(C)=NC=O | 162 | 294 |  |

# C/N=N/C(C)C=C=C=NO

| product | reaction energy (kJ/mol) | barrier (kJ/mol) | kind |
|---|---|---|---|
| CN/N=C(/C)C=C=C=NO | -21 | 251 | [1,3] hydrogen shift |
| C=NNC(C)C=C=C=NO | 6 | 279 | [1,3] hydrogen shift |